Computed reactions, easiest found (gas phase, no zero-point energy; ±0.02 eV)

CS/C=C/C=C/[SiH3]
- CS[C@@H]1C=C[C@H]1[SiH3]: Ea = 1.78 eV, reaction energy +0.59 eV
- CSC/C=C\C=[SiH2]: Ea = 2.78 eV, reaction energy +0.90 eV
- [SiH3]C/C=C\C1CS1: Ea = 3.18 eV, reaction energy 0.00 eV